Computed barriers and reaction energies (gas phase, no zero-point energy; relative to separate molecules; ±0.4 kcal/mol)

reactant: O=[C:2]=[CH:1]CCl.[FH:3]
product: O=[C:2]([CH2:1]CCl)[F:3]
bonds: broken F3–H4; formed C1–H4, C2–F3
barrier: 29.9 kcal/mol
reaction energy: -31.9 kcal/mol

reactant: ClCC=[C:1]=[O:2].[FH:3]
product: ClC/C=[C:1](/[OH:2])[F:3]
bonds: broken F3–H4; formed C1–F3, O2–H4
barrier: 40.3 kcal/mol
reaction energy: -8.5 kcal/mol

reactant: ClCC=[C:1]=[O:2].[FH:3]
product: ClC/C=[C:1](\[OH:2])[F:3]
bonds: broken F3–H4; formed C1–F3, O2–H4
barrier: 40.8 kcal/mol
reaction energy: -9.4 kcal/mol

reactant: O=[C:3]=[CH:1][CH2:2][Cl:4].[FH:5]
product: O=[C:3]([CH2:1][CH2:2][F:5])[Cl:4]
bonds: broken C2–Cl4, F5–H6; formed C1–H6, C2–F5, C3–Cl4
barrier: 51.8 kcal/mol
reaction energy: -22.6 kcal/mol